Loss of hydrogen cyanide: 10 computed examples (electronic energies, gas phase; closed-shell steps only; ±0.6 kcal/mol)

(barrier; kcal/mol)
N=CN(CN)C(=S)Cl | C#N.NC/N=C(/S)Cl | 39.3
C=NC(/N=C/C)OC | C#N.CC/N=C\OC | 40.7
CC(O)C(=S)NC=N | C#N.CC(O)C(=N)S | 41.8
N=COC(S)=C=O | C#N.O=CC(=O)S | 42.0
C=NC1OC(=C)CC1=N | C#N.C=C1CC(N)=CO1 | 48.0
C=NN(CC)C(=O)Br | C#N.CC/N=C(/O)Br | 48.1
C#C/C(N=C)=C(/F)C(C)C | C#N.C=C=C=C(F)C(C)C | 49.2
CC1=C(CN)COC1C#N | C#N.Cc1cocc1CN | 49.9
C=NN(CC)C(=O)Br | C#N.CC/N=C(\O)Br | 57.1
CCC(C)(C=N)CN | C#N.CCC(C)CN | 101.2